Easiest reactions found, calculated (electronic energies, gas phase; products apart, ions in contact; from a machine-learned potential)

reactant: CNCC(CF)OC(F)=C=S
product: C/[NH+]=C/C(CF)O/C(F)=C/[S-]
barrier: 27 ± 2 kcal/mol
reaction energy: 13 ± 2 kcal/mol

reactant: CNCC(CF)OC(F)=C=S
product: CNC/C=C/F.O=C(F)C=S
barrier: 35 ± 1 kcal/mol
reaction energy: -16 ± 1 kcal/mol

reactant: CNCC(CF)OC(F)=C=S
product: CNCC(=O)CF.FC#CS
barrier: 56 ± 1 kcal/mol
reaction energy: 26 ± 1 kcal/mol

reactant: C=C(N)C(C)(CCl)OC
product: C/C(N)=C(/C)CCl.C=O
barrier: 52 ± 1 kcal/mol
reaction energy: 9 ± 1 kcal/mol

reactant: C=C(N)C(C)(CCl)OC
product: COC(C)(CCl)C(C)=N
barrier: 65 ± 1 kcal/mol
reaction energy: -4 ± 1 kcal/mol

reactant: C=C(N)C(C)(CCl)OC
product: CC[C@]1(N)O[C@]1(C)CCl
barrier: 77 ± 1 kcal/mol
reaction energy: -5 ± 1 kcal/mol

reactant: C=C(N)C(C)(CCl)OC
product: C=C(C)[OH+]C.C=C=N.[Cl-]
barrier: 94 ± 1 kcal/mol
reaction energy: 76 ± 1 kcal/mol